Calculated relative energies of isomers, kJ/mol (gas phase, electronic energies; best shapes found; from a machine-learned potential)

| isomer | energy |
|---|---|
| CC/C=N\C(C)(F)C(=O)C#N | 0 |
| C=C(F)C(C#N)(/N=C/C)OC | 88 ± 3 |
| C=CN1[C@](C#N)(OC)[C@]1(C)F | 128 ± 3 |
| C=C=NC(C)(F)C(=C=N)OC | 206 ± 3 |
| COC1=C=N[C@@H]2CN2[C@@]1(C)F | 280 ± 3 |

| isomer | energy |
|---|---|
| C=C(C(C)CO)C(C)(C)C | 0 |
| C[C@@H]1CO[C@@]1(C)C(C)(C)C | 18 ± 2 |
| C[C-]1C[OH+]C1(C)C(C)(C)C | 388 ± 2 |

| isomer | energy |
|---|---|
| CC(=O)c1cccnc1N[N+](=O)[O-] | 0 |
| CC(=O)c1cccnc1/N=[N+](\[O-])O | 43 ± 4 |
| CC(=O)c1cccnc1O[N+](=N)[O-] | 63 ± 4 |
| CC(=O)C1(ON=O)C=CC=NC1=N | 68 ± 4 |
| CC(=O)c1ccc[n+]([O-])c1NN=O | 88 ± 4 |
| CC(=O)c1ccc#[n+]c1NN([O-])O | 283 ± 9 |

| isomer | energy |
|---|---|
| O=C1O[C@H](Cl)C[C@@]1(O)F | 0 |
| O=C(F)C(=O)CC(O)Cl | 37 ± 3 |
| O=C1C[C@@H](Cl)O[C@]1(O)F | 39 ± 3 |
| OC1=C[C@@H](Cl)O[C@]1(O)F | 62 ± 3 |
| C=COC(O)(F)C(=O)Cl | 110 ± 3 |
| O[C@]12C[C@@H](Cl)O[C@@]1(F)O2 | 145 ± 3 |

| isomer | energy |
|---|---|
| C=CN1BC(=C)P1CC | 0 |
| C1=[N+]=P23CCCC2[BH-]3C1 | 4 ± 3 |
| C=C1BCC=NP1CC | 39 ± 3 |
| C=C1[B-]23CC[N+]2=P13CC | 76 ± 3 |
| CCP1N=CCB2CC21 | 101 ± 3 |

| isomer | energy |
|---|---|
| CB1CC[C@@]1(C)[C@@H](C)O | 0 |
| CB[C@H]1C[C@@]1(C)[C@@H](C)O | 18 ± 3 |
| C=C(CCBC)C(C)O | 22 ± 3 |

| isomer | energy |
|---|---|
| C[C@@H]1S[C@@H]2CCC[C@H]1C2 | 0 |
| C1C[C@@H]2CCS[C@H](C1)C2 | 14 ± 3 |
| C[C@H](S)[C@@H]1CC=CCC1 | 71 ± 3 |
| C=C[C@H]1CCC[C@@H](S)C1 | 74 ± 3 |

| isomer | energy |
|---|---|
| CC1COCC(C(N)=O)=N1 | 0 |
| C=C(NC(C)C=O)C(N)=O | 20 ± 3 |
| C=C(C)/N=C(\CO)C(N)=O | 40 ± 3 |
| CC1COCC(C(=N)O)=N1 | 59 ± 3 |

| isomer | energy |
|---|---|
| N#CCc1ncccc1C(N)=O | 0 |
| N#CCc1ncccc1C(=N)O | 53 ± 4 |
| C=c1nccc/c1=C(\N)OC#N | 289 ± 4 |

| isomer | energy |
|---|---|
| CC1=NCCO1 | 0 |
| CC1N=CCO1 | 41 ± 2 |
| C1CN2CC2O1 | 154 ± 2 |
| [CH-]1C2OCC[NH+]12 | 347 ± 2 |
| OCCN1C=C1 | 357 ± 2 |
| C=NC[CH-][O+]=C | 366 ± 2 |